Lowest calculated barriers found (electronic energies, gas phase; closed-shell steps only; from a machine-learned potential, ±0.7 kcal/mol)

Reactions of CC1OC(C)(C)N(C)CS1

| product | barrier (kcal/mol) | reaction energy (kcal/mol) |
|---|---|---|
| CC(=S)OC(C)(C)N(C)C | 62 | +10 |
| C=CSCN(C)C(C)(C)O | 68 | +15 |